Addition, calculated barrier and reaction energy (electronic energies, gas phase; relative to separate molecules; closed-shell steps only; from a machine-learned potential, ±0.8 kcal/mol)

barrier, reaction energy in kcal/mol
C/C(Cl)=C/[SiH3].O/C=C\Br → C[C@@H](Cl)[C@H]([SiH3])[C@H](Br)C=O: 39.1, -27.9
C=CC(O)(F)S.NCC(O)PCl → NC[C@@](O)(CC[C@](O)(F)S)PCl: 82.3, -28.2
C=C(C)N[SiH3].Cc1ccoc1C → Cc1occc1CCC(C)N[SiH3]: 94.8, -15.7
CC1=NC1C=N.NNC1=NC1 → CC1=N[C@@H]1[C@H](N)N(N)C1=NC1: 36.2, -18.4
BrCC1=CSC1.C=NCC(=C)O → C=NC[C@@](C)(O)[C@@H]1SC/C1=C/Br: 40.8, -24.2
C=NC1C=NC1.CC(=N)CN=O → CC(CN=O)NC/N=C1/C=NC1: 24.8, -18.3
C=CCC1=NC1.[C-]#[N+]CC(C)=N → CC(=N)/C=N\[C]C(C)CC1=NC1: 41.2, -4.4
CC(C)(N)SS.NC(=S)C1=CC1 → C[C@@](N)(C[C@@H]1C/C1=C(/N)S)SS: 70.2, -20.8
N#CN1CCN1.O=C=C1C=NC1 → N=C(C1N=CC1=C=O)N1CCN1: 39.8, -24.3
CC(S)C#CF.O=c1soc2csson12 → C[C@@H](C#CF)S[C@]12CSSON1C(=O)SO2: 36.6, -20.0